Calculated reaction energies (gas phase, no zero-point energy; from a machine-learned potential, ±1.5 kJ/mol)

reactant: N[CH2:2]C[CH:1]=[OH+]
product: [NH2+]=[CH:2]C[CH2:1]O
bonds: broken C2–H3; formed C1–H3
reaction energy: -118 kJ/mol

reactant: [OH+]=C[CH2:1]C[NH2:2]
product: O/C=[CH:1]/C[NH3+:2]
bonds: broken C1–H3; formed N2–H3
reaction energy: -89 kJ/mol

reactant: CC(=O)[O:2]CC(Br)=[OH+:1]
product: CC(=O)[OH+:2]CC(Br)=[O:1]
bonds: broken O1–H3; formed O2–H3
reaction energy: 16 kJ/mol